Substituent effects on [R]C=CC=O with ozone ([3+2] cycloaddition), computed (gas phase, electronic energies; relative to separate molecules; lowest routes found)

R = ethyl: CC/C=C/C=O.O=[O+][O-] → CC[C@H]1OOO[C@@H]1C=O

barrier, kcal/mol
O=C/C=C/Br.O=[O+][O-] → O=C[C@H]1OOO[C@@H]1Br: 7.0 ± 1.1
O=C/C=C/Cl.O=[O+][O-] → O=C[C@H]1OOO[C@@H]1Cl: 5.3 ± 0.7
O=C/C=C/OC(F)(F)F.O=[O+][O-] → O=C[C@H]1OOO[C@@H]1OC(F)(F)F: 8.4 ± 0.9
CC/C=C/C=O.O=[O+][O-] → CC[C@H]1OOO[C@@H]1C=O: 3.7 ± 0.5
O=C/C=C/CF.O=[O+][O-] → O=C[C@H]1OOO[C@@H]1CF: 4.1 ± 0.7